Calculated relative energies of isomers, kcal/mol (gas phase, no zero-point energy; best shapes found; machine-learned potential)

C[C@H]1O[C@H](O)CC1=O < CC(O)C(=O)/C=C\O < CC(O)/C(O)=C/C=O < CC(O)C(=O)CC=O < CC(O)C(=O)/C=C/O < C/C(O)=C(\O)CC=O < C/C(O)=C1\CC(O)O1
0.0, 2.4 ± 0.3, 5.6 ± 0.3, 8.0 ± 0.3, 10.2 ± 0.3, 17.8 ± 0.3, 27.9 ± 0.3

---

N=CC(=N)C(CO)C(=O)F < N=C1CNOCC1C(=O)F < N=C1CN2OC[C@H]1[C@]2(O)F < NC1=CN2OC[C@H]1[C@]2(O)F
0.0, 28.9 ± 0.7, 35.3 ± 0.7, 42.4 ± 0.7

---

CCC(=N)[C@H](C)[C@](C)(P)CC < CCC(=N)[C@H](C)[C@@](C)(P)CC < CC/C(N)=C(\C)C(C)(P)CC
0.0, 0.5 ± 0.8, 4.6 ± 0.8

---

C/C(=C\C#N)CF < C[C@]1(F)C[C@@H]1C#N < C=C(F)CC=C=N < N=C1C[C@]2(F)C[C@H]12
0.0, 7.6 ± 0.5, 27.6 ± 0.5, 34.2 ± 0.5

---

C[C@H]1CN[C@](C)(/C(Cl)=C/[SiH3])S1 < C/C(S)=C(/Cl)[C@H]([SiH3])[C@@H](C)C=N < CC/C=N/C(C)(S)/C(Cl)=C/[SiH3] < C/C=C/NC(C)(S)/C(Cl)=C/[SiH3] < CC/C=[NH+]\C(C)([S-])/C(Cl)=C/[SiH3]
0.0, 7.9 ± 0.8, 11.3 ± 0.8, 15.7 ± 0.8, 32.5 ± 0.8

---

CN(C)N(C)CC=C=N < CN(C)N(C)CC#CN < CN(C)[NH+](C)CC#C[NH-]
0.0, 12.6 ± 0.6, 47.5 ± 0.6

---

O=C(CCF)C1CCCO1 < O[C@H]1C=CC[C@]1(O)CCF < C[C@H]1C[C@H](O)/C(=C\CF)O1 < C=CCC(O)C(=O)CCF < OC1CCCO/C1=C\CF < C[C@H]1C[C@H](C(=O)CCF)O1
0.0, 0.5 ± 0.7, 3.7 ± 0.7, 6.8 ± 0.7, 9.1 ± 0.7, 14.3 ± 0.7

---

COC(=O)CC(=O)C(O)S < COC(=O)C[C@]1(O)S[C@@H]1O < CO/C(O)=C/C(=O)C(O)S < COC(=O)C/C(O)=C(\O)S < CO[C@]1(O)CC(=O)[C@H](S)O1 < CO[C@]1(O)CC(=O)[C@@H](S)O1 < CO[C@]1(O)CC(=O)[C@H](O)S1
0.0, 6.1 ± 0.7, 6.2 ± 0.7, 6.7 ± 0.7, 9.0 ± 0.7, 10.0 ± 0.7, 10.8 ± 0.7

---

C[C@@H]1O[C@@](C)(O)CCS1 ≈ C[C@@H]1O[C@@](C)(O)[C@H](C)S1 < C[C@H]1S[C@H](C)O[C@@]1(C)O < C=C[C@](C)(O)O[C@@H](C)S
0.0, 0.0, 0.7 ± 0.6, 23.8 ± 0.6

---

CP(C)CC(=O)C(O)C(=O)O < CP(C)/C=C(\O)C(O)C(=O)O < CP(C)C[C@]1(O)O[C@H]1C(=O)O
0.0, 11.0 ± 0.8, 17.6 ± 0.8